Isomers by computed energy, kcal/mol (gas phase, no zero-point energy; best shapes found; ±0.5 kcal/mol)

isomer,energy
C[C@@H]1OC(=N)CO[C@@H]1Cl,0
C[C@@H]1N[C@H](C=O)O[C@@H]1Cl,1
C[C@@H]1OCC(=N)O[C@@H]1Cl,2
C[C@]1(Cl)CO[C@@H]2N[C@@H]2O1,22
C[C@@H]1O[C@H]2N[C@H]2O[C@@H]1Cl,23
C[C@H](O[C@@H]1C=N1)[C@H](O)Cl,39
C[C@H](O)[C@@H](Cl)O[C@H]1C=N1,40

---

isomer,energy
COC1=NC(C)C1,0
C/C=C/N=C\OC,2
COC1C=C(C)N1,18
COCC1N=C1C,26
CO[C@@H]1[C@@H]2[C@H](C)N21,34
COC1[C-]2C(C)[NH+]21,74

---

isomer,energy
CC#CC1=C(C)OC1,0
C=C=C1CO/C1=C/C,5
C=C=C(C#CC)CO,8
C=CC1(C#CC)CO1,8
C=CC1=C=C(C)OC1,14
C=C=C1C(C)=C1CO,30

---

isomer,energy
CPO/C(=N\CCl)C(C)(C)S,0
CPCC(C)(S)/C(O)=N/CCl,3
CPC[C@@]1(C)S[C@@]1(O)NCCl,9